Computed reactions, easiest found (gas phase, no zero-point energy; machine-learned potential)

{
 "reactant": "C/N=C\\C1(F)CS1",
 "reactions_kcal_mol": [
  {
   "product": "C=N/C=C(/F)CS",
   "barrier": 37.4,
   "reaction_energy": -4.0,
   "error": 0.5
  },
  {
   "product": "C/N=C\\C(F)=C\\S",
   "barrier": 46.6,
   "reaction_energy": -2.5,
   "error": 2.1
  },
  {
   "product": "C=[S+][C-](F)/C=N\\C",
   "barrier": 48.4,
   "reaction_energy": 34.0,
   "error": 0.5,
   "type": "ring opening"
  },
  {
   "product": "CN=C=C(F)CS",
   "barrier": 49.1,
   "reaction_energy": 12.4,
   "error": 0.5
  },
  {
   "product": "C/N=C\\C(F)=C/S",
   "barrier": 49.5,
   "reaction_energy": 1.4,
   "error": 0.5
  },
  {
   "product": "C=N/C=C(\\F)CS",
   "barrier": 51.9,
   "reaction_energy": -1.7,
   "error": 0.5
  },
  {
   "product": "C=C(F)S/C=N\\C",
   "barrier": 59.2,
   "reaction_energy": -1.6,
   "error": 2.1
  }
 ]
}